Computed reactions and their energies (gas phase, no zero-point energy; products apart; closed-shell steps only; ±0.03 eV)

product, reaction energy (eV)

NN/C=C\C(O)=C/F
N/N=C/C=C(/O)CF	-0.53  ([1,5] hydrogen shift)
NN/C=C\C(=O)CF	-0.92  ([1,3] hydrogen shift)
NN[C@H]1C=C(O)[C@@H]1F	+0.30  (ring closure (ring of 4))
N/N=C/C=C=CF.O	+0.86  (loss of water)

CCC(N)CCC(C)=S
CCC(N)C/C=C(/C)S	+0.05  ([1,3] hydrogen shift)
CCC1CC[C-](C)[SH+]N1	+2.12
CC/C=C/CC(C)=S.N	+0.64  (loss of ammonia)
C/C=C/CCC(C)=S.N	+0.63  (loss of ammonia)
CC.CC(=S)CCC=N	+0.81  (loss of ethane)
CCC(C)=S.CCC=N	+0.75
CC.CC(=S)C/C=C/N	+0.84  (loss of ethane)